Ring closure (ring of 4): 10 computed examples (electronic energies, gas phase; closed-shell steps only; from a machine-learned potential)

(reaction energy, barrier; eV)
C=C=C(C)/C(C=C)=C\O → C=C=C(C)C1=CCC1O: 0.42 ± 0.02, 1.71 ± 0.02
C=C(/C=C\Cl)CO → OCC1=CC(Cl)C1: 0.27 ± 0.02, 2.27 ± 0.02
O=N/C(Cl)=C\O → OC1ON=C1Cl: 0.04 ± 0.02, 1.72 ± 0.02
CC(N)C#CC(=O)Cl → CC1[C-]=C(C(=O)Cl)[NH2+]1: 1.96 ± 0.03, 2.40 ± 0.02
C=C(N)/C(C)=C\S → CC1=C(N)CC1S: 0.18 ± 0.02, 1.91 ± 0.02
C=CC(=S)C(=C)N=O → C=CC(=S)C1=NOC1: -0.35 ± 0.02, 1.21 ± 0.03
C=C/C(=C\C)SNO → CC1CC=C1SNO: 0.35 ± 0.02, 2.04 ± 0.02
C#CC(=C)C(O)=C=S → C#CC1=C(O)C(=S)C1: -0.57 ± 0.02, 1.05 ± 0.03
OC/N=N\C=S → OCN1N=CS1: -0.11 ± 0.02, 1.36 ± 0.09
C=C(OC)/C(Cl)=C/C → COC1=C(Cl)C(C)C1: 0.30 ± 0.02, 1.83 ± 0.03